Calculated reaction energies (gas phase, electronic energies; relative to separate molecules; products apart, ions in contact; closed-shell steps only; from a machine-learned potential)

reaction, reaction energy (kcal/mol)
O=C(Cc1ccc([N+](=O)[O-])cc1)OO.O=[O+][O-] -> O=C(C[C@]12C=CC([N+](=O)[O-])=C[C@H]1OOO2)OO | -21.9 ± 1.2
O=C(Cc1ccc([N+](=O)[O-])cc1)OO.O=[O+][O-] -> O=C(CC1=CC=C([N+](=O)[O-])[C@H]2OOO[C@@H]12)OO | -21.1 ± 1.2
O=C(Cc1ccc([N+](=O)[O-])cc1)OO.O=[O+][O-] -> O=[N+]([O-])c1ccc(CC2(OO)OOOO2)cc1 | +19.4 ± 1.2
O=C(Cc1ccc([N+](=O)[O-])cc1)OO.O=[O+][O-] -> O=C(Cc1ccc([N+](=O)[O-])c(OOO)c1)OO | -38.0 ± 1.2
CPC/C(C=O)=C\O -> C=C(C=O)C=O.CP | +27.3 ± 0.6
CPC/C(C=O)=C\O -> CPCC(C=O)C=O | +5.5 ± 0.6
CPC/C(C=O)=C\O -> CP1C/C(=C\O)CO1 | -10.8 ± 0.6
CN(C)CC(C=O)Cc1ccccc1 -> CN(C)C[C@H]1CC2=C[C@H]3C=C[C@@H]2O[C@H]31 | +76.7 ± 1.0
C=CCC(C=O)CN(C)C -> C=CC/C=C/N(C)C.C=O | +25.8 ± 0.7
C=CCC(C=O)CN(C)C -> CN(C)C[C@H]1C=CC[C@H]1O | -8.4 ± 0.7
C=CCC(C=O)CN(C)C -> CN(C)CC1=COCCC1 | -8.6 ± 0.7
C=CCC(C=O)CN(C)C -> CC1CC(CN(C)C)=CO1 | -7.7 ± 0.7
C=CCC(C=O)CN(C)C -> C=CC.CN(C)CC=C=O | +21.2 ± 0.7
C=CCC(C=O)CN(C)C -> C[C@H]1C[C@@H](C=O)[C@H]1N(C)C | +0.6 ± 0.7
C=CCC(C=O)CN(C)C -> CN1CCCCC(C=O)C1 | -17.3 ± 0.7
CNC(C)(CO)C(C)=O -> C=O.CN/C(C)=C(\C)O | +34.8 ± 0.6
CNC(C)(CO)C(C)=O -> C=C(O)C(C)(CO)NC | +13.7 ± 0.6
CNC(C)(CO)C(C)=O -> C.C/N=C(\C)CO.[C-]#[O+] | +18.6 ± 0.6
CNC(C)(CO)C(C)=O -> C=C(CO)NC.CC=O | +27.3 ± 0.6
CNC(C)(CO)C(C)=O -> C=O.CNC(C)C(C)=O | +22.8 ± 0.6
CNC(C)(CO)C(C)=O -> C.C/N=C(/CO)C(C)=O | +18.9 ± 0.6
C#CC/C(C)=[NH+]\COC -> C#C/C=C(\C)[NH+]=C.CO | +15.4 ± 0.6
C#CC/C(C)=[NH+]\COC -> C=C1C[NH+]=C(C)C1.C=O | -33.1 ± 0.6
C#CC/C(C)=[NH+]\COC -> C#CC/C(C)=[NH+]\C.C=O | -4.3 ± 0.6
C=[N+](C)[O-].O=C(O)CC(=O)OO -> CN1COC(CC(=O)O)(OO)O1 | -8.7 ± 0.9
C=[N+](C)[O-].O=C(O)CC(=O)OO -> CN1COC(O)(CC(=O)OO)O1 | -10.4 ± 0.9
C=[N+](C)[O-].O=C(O)CC(=O)OO -> CN1COOC(O)(CC(=O)O)O1 | -14.4 ± 0.9
C=[N+](C)[O-].O=C(O)CC(=O)OO -> CN(COO)OC(=O)CC(=O)O | -15.2 ± 0.8
C=[N+](C)[O-].O=C(O)CC(=O)OO -> C=NOC(CC(=O)O)(OC)OO | +1.2 ± 0.8
O=[N+](/C=C/C1CCC1)OCO -> OCO/N=[O+]/C=C/C1CCC1 | +15.8 ± 0.8